Lowest calculated barriers found (gas phase, no zero-point energy; products apart; ±0.6 kcal/mol)

# CC[C@]1(C(C)C)O[C@@]1(N)S
→ CCC(O)(C(N)=S)C(C)C: reaction energy -29.1 kcal/mol   barrier 22.3 kcal/mol
→ CCC(O)(C(=N)S)C(C)C: reaction energy -15.8 kcal/mol   barrier 29.8 kcal/mol

# C=C[C@H](N)O[C@H](C)CC
→ C/C=C/N.CCC(C)=O: reaction energy -0.2 kcal/mol   barrier 40.2 kcal/mol
→ C=C=CN.CCC(C)O: reaction energy +30.6 kcal/mol   barrier 68.7 kcal/mol
→ C=[C-][C@H]([NH3+])O[C@H](C)CC: reaction energy +69.7 kcal/mol   barrier 73.1 kcal/mol
→ C=C.CCC(C)OC=N: reaction energy +11.2 kcal/mol   barrier 91.5 kcal/mol